Calculated reactions, lowest barriers found (electronic energies, gas phase)

From C=C1C=NC(C)=C(F)CC1

| product | reaction energy (eV) | barrier (eV) | kind |
|---|---|---|---|
| C=C1CC=C(F)C(C)=NC1 | 0.05 ± 0.03 | 1.66 ± 0.03 | [1,5] hydrogen shift |
| C=C1C=NC(C)(C(=C)F)C1 | -0.09 ± 0.03 | 2.07 ± 0.03 | [3,3] sigmatropic shift |
| CC1=N[C@H]2C[C@]23CC[C@]13F | 0.61 ± 0.03 | 2.61 ± 0.09 |  |
| C=C1N=C[C@]2(C)CC[C@]12F | 0.05 ± 0.03 | 2.82 ± 0.03 |  |
| C=C1CC[C@]2(F)C(C)=N[C@@H]12 | 1.79 ± 0.03 | 3.00 ± 0.03 | ring closure (ring of 4) |
| C=C1C=N[C@]2(C)[C@H](F)C[C@H]12 | 0.05 ± 0.03 | 3.13 ± 0.09 |  |